[R]CC(N)(O)C(F)F (loss of ammonia): computed barriers for 5 substituents R (electronic energies, gas phase; products apart; lowest routes found; from a machine-learned potential, ±3 kJ/mol)

R = fluoromethyl: NC(O)(CCF)C(F)F → N.O=C(CCF)C(F)F

R,barrier / kJ/mol,reaction energy / kJ/mol
trifluoromethyl,167,67
amino,159,68
cyano,169,73
fluoromethyl,179,61
H,171,57